Calculated reactions, lowest barriers found (gas phase, electronic energies; reactants and products apart; closed-shell steps only)

C=CC\C=C/C=C/C=C/N(C)C
* C=C/C=C/C=C\C/C=C/N(C)C, barrier 39.4 ± 0.8 kcal/mol   energy change 1.4 ± 0.8 kcal/mol
* C=CC[C@H]1[C@@H]2[C@H]3[C@H]([C@H]1N(C)C)[C@H]23, barrier 99.8 ± 0.9 kcal/mol   energy change 23.7 ± 0.8 kcal/mol
C1C[C@@H]2SS[C@H]12
* S=S1C2CCC21, barrier 40.5 ± 2.0 kcal/mol   energy change 11.6 ± 0.4 kcal/mol
C/C(=C\N)C1OCN1O
* C=O.CC(/C=N\O)=C\N, barrier 31.1 ± 0.6 kcal/mol   energy change -1.5 ± 0.6 kcal/mol
* C/C(C=O)=C\N.C=NO, barrier 39.0 ± 0.6 kcal/mol   energy change -11.5 ± 0.6 kcal/mol
* C/C(=C\OCN=O)CN, barrier 51.9 ± 0.6 kcal/mol   energy change 10.4 ± 0.6 kcal/mol
CC#C[C@H]1C=CC[C@H]2ON[C@@H]12
* CC#CC(C=N)/C=C\CC=O, barrier 42.7 ± 2.1 kcal/mol   energy change -31.1 ± 0.8 kcal/mol
* CC=C=C/C=C\CC1C=NO1, barrier 48.6 ± 0.8 kcal/mol   energy change 9.5 ± 0.8 kcal/mol
* CC#C[C@H]1C[C@@H]2C[C@H]3ON2[C@@H]13, barrier 89.0 ± 0.9 kcal/mol   energy change -2.9 ± 0.8 kcal/mol
C=C/C=C\C=C/S
* C=CC/C=C\C=S, barrier 30.3 ± 0.5 kcal/mol   energy change 4.1 ± 0.5 kcal/mol
* C1=CCSC=CC1, barrier 38.3 ± 0.5 kcal/mol   energy change -7.1 ± 0.5 kcal/mol
* C=C[C@H]1C[C@H]1C=S, barrier 41.8 ± 2.1 kcal/mol   energy change 10.5 ± 0.5 kcal/mol
* C/C=C\C=C=CS, barrier 43.8 ± 0.5 kcal/mol   energy change 15.2 ± 0.5 kcal/mol
* S=CC1C=CCC1, barrier 46.9 ± 0.5 kcal/mol   energy change -10.4 ± 0.5 kcal/mol
* C1=CCCSC=C1, barrier 51.2 ± 0.6 kcal/mol   energy change -14.2 ± 0.5 kcal/mol
* SC1C=CC=CC1, barrier 53.0 ± 2.1 kcal/mol   energy change -16.9 ± 0.5 kcal/mol
NC(F)N1CCCC1
* F.N=CN1CCCC1, barrier 22.9 ± 0.6 kcal/mol   energy change 7.9 ± 0.6 kcal/mol
* NC(F)[NH+]1C[CH-]CC1, barrier 81.3 ± 0.6 kcal/mol   energy change 77.5 ± 0.6 kcal/mol
C[C@]12C=C1[C@@]2(F)CO
* CC1=C[C@H]2OC[C@@]12F, barrier 29.8 ± 0.6 kcal/mol   energy change -32.2 ± 0.6 kcal/mol
* C[C@@]12[C@H]3OC[C@]1(F)[C@H]32, barrier 63.4 ± 0.6 kcal/mol   energy change -29.7 ± 0.6 kcal/mol
CC(=C=O)C1C=N1
* CC1=CC=NC1=O, barrier 23.6 ± 2.1 kcal/mol   energy change -48.1 ± 0.5 kcal/mol
* C/C(C=O)=C/C#N, barrier 23.7 ± 2.1 kcal/mol   energy change -47.2 ± 0.5 kcal/mol
* CC1=CN=CC1=O, barrier 37.1 ± 0.6 kcal/mol   energy change -39.4 ± 0.5 kcal/mol
* C=C1C(=O)N2CC12, barrier 52.6 ± 0.5 kcal/mol   energy change -10.0 ± 0.5 kcal/mol
CC(=S)N1SN1Cl
* C/C([S-])=N/[S+]=N\Cl, barrier 28.1 ± 2.1 kcal/mol   energy change -25.2 ± 0.5 kcal/mol
* CC1=NSN(Cl)S1, barrier 34.0 ± 2.2 kcal/mol   energy change -46.1 ± 0.5 kcal/mol
* CC(=S)/N=N/SCl, barrier 39.8 ± 2.1 kcal/mol   energy change -37.8 ± 0.5 kcal/mol
C#CCC1=CC1.N#C/C=C\O
* C=C(CC1=CC1)C(C#N)C=O, barrier 30.3 ± 0.8 kcal/mol   energy change -38.7 ± 0.8 kcal/mol
* N#CC(C=O)/C=C/CC1=CC1, barrier 33.2 ± 0.8 kcal/mol   energy change -36.1 ± 0.8 kcal/mol
* OC1C=C=NC=C1CC1=CC1, barrier 46.9 ± 0.8 kcal/mol   energy change 7.5 ± 0.8 kcal/mol
C=C(O)C(C)N
* CC(=O)C(C)N, barrier 59.7 ± 0.4 kcal/mol   energy change -9.1 ± 0.4 kcal/mol
* C[C@H]1N[C@@]1(C)O, barrier 75.8 ± 0.4 kcal/mol   energy change 10.7 ± 0.4 kcal/mol
* C#CC(C)N.O, barrier 83.5 ± 0.4 kcal/mol   energy change 33.3 ± 0.4 kcal/mol
* C=C=O.CCN, barrier 94.3 ± 0.4 kcal/mol   energy change 20.9 ± 0.4 kcal/mol
NCC1(C=O)NC1=O
* NC/C(=C/O)N=C=O, barrier 19.5 ± 0.6 kcal/mol   energy change -28.3 ± 0.6 kcal/mol
* N=C(C=O)CN.[C-]#[O+], barrier 34.6 ± 0.6 kcal/mol   energy change -15.3 ± 0.6 kcal/mol
* N=CC(C=O)C(=N)O, barrier 46.0 ± 0.6 kcal/mol   energy change -20.9 ± 0.6 kcal/mol